Calculated reactions, lowest barriers found (electronic energies, gas phase; relative to the pair in contact; products in contact; closed-shell steps only)

**C=[N+]([O-])[O-].CS/C=C/CCl**
- C=[N+]([O-])OC/C=C/SC.[Cl-]: activation energy 19.6 ± 0.7 kcal/mol, reaction energy -1.8 ± 0.7 kcal/mol
- C=CC(O[N+](=C)[O-])SC.[Cl-]: activation energy 26.2 ± 0.7 kcal/mol, reaction energy -3.4 ± 0.7 kcal/mol
- CC[N+](=O)[O-].[S-]/C=C/CCl: activation energy 30.1 ± 0.7 kcal/mol, reaction energy -18.9 ± 0.7 kcal/mol
- C=N[O-].CS(=O)/C=C/CCl: activation energy 65.6 ± 0.7 kcal/mol, reaction energy +3.3 ± 0.7 kcal/mol

---

**N[SiH2]C1CCC1.[Cl-]**
- Cl[SiH2][C-]1CCC1.N: activation energy 55.6 ± 0.5 kcal/mol, reaction energy +35.6 ± 0.5 kcal/mol
- Cl[SiH2]C1C[CH-]C1.N: activation energy 67.0 ± 0.5 kcal/mol, reaction energy +62.6 ± 0.5 kcal/mol
- NCCC[CH-][SiH2]Cl: activation energy 77.9 ± 2.1 kcal/mol, reaction energy +18.7 ± 0.5 kcal/mol

---

**C=[N+]([O-])[O-].CC(C)(C)CN**
- C[C-](C)C.NCC[N+](=O)[O-]: activation energy 75.2 ± 2.1 kcal/mol, reaction energy +54.8 ± 2.1 kcal/mol
- CC(C)CN.CC=[N+]([O-])[O-]: activation energy 97.8 ± 0.7 kcal/mol, reaction energy +3.7 ± 0.7 kcal/mol